[1,3] hydrogen shift, calculated (electronic energies, gas phase; closed-shell steps only)

reaction energy, barrier in kcal/mol
OC1=C(F)CCON1 | [O-]C1=C(F)CCO[NH2+]1 | +22.0 ± 0.6 | 45.0 ± 0.6
C[C@H](Cl)[C@@](C)(CO)/N=C/N | C[C@H](Cl)[C@@](C)(CO)NC=N | +1.9 ± 0.7 | 48.5 ± 0.7
O=C1CC(=S)OCN1 | O=C1C=C(S)OCN1 | +5.0 ± 0.6 | 54.2 ± 0.6
O=C/N=C1\COC(=O)C1 | O=C/N=C1/C=C(O)OC1 | +6.5 ± 0.6 | 70.2 ± 0.6
CC(=[NH2+])c1ccc(C)cc1 | C=C(N)C1C=C[C+](C)C=C1 | +52.8 ± 0.7 | 73.7 ± 0.8
[NH2+]=C(CCl)c1cccs1 | [NH3+]/C(=C/Cl)c1cccs1 | +22.5 ± 0.6 | 75.3 ± 0.7
CC(C)C(=[NH2+])Cc1ccco1 | CC(C)/C([NH3+])=C\c1ccco1 | +15.6 ± 0.8 | 79.6 ± 0.8
CCC(C)=[NH2+] | C=C([NH3+])CC | +18.6 ± 0.3 | 82.3 ± 0.4
[BH3-]/[NH+]=C(/C)C(C)(C)C | [BH3-][NH2+]C(=C)C(C)(C)C | +7.7 ± 0.6 | 83.8 ± 0.6
COCC(=[NH2+])CCCO | COC/C([NH3+])=C\CCO | +20.4 ± 0.6 | 92.7 ± 0.7